Computed reactions and their energies (electronic energies, gas phase; reactants and products apart; closed-shell steps only; machine-learned potential, ±0.7 kcal/mol)

# CC[C@]1(S)CCCC[C@@H]1C
- CCC1=CCCCC1C.S: energy change 18.6 kcal/mol
- CC.CC1CCCCC1=S: energy change 16.4 kcal/mol
- CCCCC(C)C(=S)CC: energy change 14.7 kcal/mol
- CCCCCCC(=S)CC: energy change 16.3 kcal/mol
- CC[C@@]1(C)CCCC[C@H]1S: energy change 0.7 kcal/mol
# CC1=CO[C@H]2CCO[C@@H]1S2
- C/C(C=O)=C/OCCC=S: energy change 17.9 kcal/mol
- CC1=CSC(CC=O)OC1: energy change 1.1 kcal/mol
- C[C@H](C=O)[C@@H]1OCC=CS1: energy change 3.6 kcal/mol
- C/C1=C/O/C=C\COC1S: energy change 28.9 kcal/mol
- C=C[C@@H]1OC=C(C)[C@H](O)S1: energy change 10.6 kcal/mol
- C[C@@H]1[C@@H]2O[C@H]3C[C@@H]2O[C@@H]1S3: energy change -14.9 kcal/mol
# NC12CC1=N2.ON1SC1S
- NC1=NC(=S)C1.O/N=C\S: energy change -81.7 kcal/mol
# CCCC/C(=C/N)CO
- C=C(C=N)CCCC.O: energy change 7.2 kcal/mol
- CCCCC(C=N)CO: energy change -0.8 kcal/mol
- C=C(CN)CO.C=CC: energy change 27.1 kcal/mol
- C[C@H]1CC[C@@H](CO)[C@@H]1N: energy change -15.8 kcal/mol
# C=C[C@H]1CC[C@@](C)(O)C1(C)C
- C=C(C)C(C)(O)CC/C=C/C: energy change 15.1 kcal/mol
- C=CC1CC=C(C)C1(C)C.O: energy change 9.7 kcal/mol
- C=CC1CCC(=C)C1(C)C.O: energy change 13.3 kcal/mol
- C=CC(CCC(C)=O)C(C)C: energy change 3.0 kcal/mol
- C.C=CC1CCC(=O)C1(C)C: energy change 4.1 kcal/mol
- C=CCCCC(C)(O)C(=C)C: energy change 18.6 kcal/mol
- C[C@@H]1C[C@@]2(C)[C@@H]1CC[C@@]2(C)O: energy change -0.5 kcal/mol
- C[C@@]1(O)CC[C@@H]2CCC[C@@]21C: energy change -17.6 kcal/mol
# C=CCC1CO1.O=C1SCC1=S
- O=C1SC[C@H]1SC/C=C\[C@H]1CO1: energy change -24.9 kcal/mol
- O=C1SC[C@]1(S)C/C=C\[C@H]1CO1: energy change -24.4 kcal/mol
- C1SC2=C1SC[C@H](C[C@@H]1CO1)O2: energy change -13.7 kcal/mol
- O[C@]1(C/C=C\[C@@H]2CO2)SCC1=S: energy change -9.5 kcal/mol
- O=C1SCC[C@H](C[C@@H]2CO2)C1=S: energy change -33.5 kcal/mol